Calculated reactions, lowest barriers found (electronic energies, gas phase; products apart; ±0.6 kcal/mol)

Start: CCN1CCCN1O
* CC[N+]1=CCC[N-]1.O, Ea = 25 kcal/mol   ΔE = -4 kcal/mol
* CCNCCCN=O, Ea = 37 kcal/mol   ΔE = 6 kcal/mol
* CCN1CCC[NH+]1[O-], Ea = 76 kcal/mol   ΔE = 15 kcal/mol
* CCCN(CC)N=O, Ea = 105 kcal/mol   ΔE = -8 kcal/mol